Calculated relative energies of isomers, kJ/mol (electronic energies, gas phase; best shapes found; ±4 kJ/mol)

| isomer | energy |
|---|---|
| CCN(O)C(C)C(C)=O | 0 |
| CCN1O[C@](C)(O)[C@@H]1C | 30 |
| C=C(O)C(C)N(O)CC | 36 |

---

| isomer | energy |
|---|---|
| O=C1NC(=O)C(c2ccc(F)cc2)N1 | 0 |
| O=C=NC(=O)NCc1ccc(F)cc1 | 61 |
| O=C1NC(O)=NC1c1ccc(F)cc1 | 65 |
| NC(=O)C(N=C=O)c1ccc(F)cc1 | 68 |
| O=C1N=C(O)NC1c1ccc(F)cc1 | 75 |
| NC(C(=O)N=C=O)c1ccc(F)cc1 | 106 |